Calculated barriers (gas phase, electronic energies; relative to separate molecules; from a machine-learned potential, ±3 kJ/mol)

reaction, barrier (kJ/mol)
O=C[SiH2]Cl.Oc1ccccc1 >> O=C1C=CC=C[C@@H]1[C@H](O)[SiH2]Cl  71
O=C[SiH2]Cl.Oc1ccccc1 >> O=C1C=CC=C[C@@H]1[C@@H](O)[SiH2]Cl  76
O=C[SiH2]Cl.Oc1ccccc1 >> OC1=C[C@@H]2C=C[C@H]1[C@H]([SiH2]Cl)O2  127
O=C[SiH2]Cl.Oc1ccccc1 >> O[C@]12C=C[C@H](C=C1)O[C@@H]2[SiH2]Cl  143
O=C[SiH2]Cl.Oc1ccccc1 >> O=C[SiH](Cl)C1(O)C=CCC=C1  186
O=C[SiH2]Cl.Oc1ccccc1 >> O=C[Si@@H](Cl)[C@H]1C=CCC=C1O  188